Easiest reactions found, calculated (gas phase, no zero-point energy; reactants and products apart; closed-shell steps only)

Reactions of C/C=C(/O)OCCCC

| product | barrier (eV) | reaction energy (eV) |
|---|---|---|
| CCC[CH-]/[O+]=C(/O)CC | 2.88 ± 0.02 | 2.18 ± 0.02 |
| CCCCC(C)C(=O)O | 3.01 ± 0.09 | -1.60 ± 0.02 |
| CC#COCCCC.O | 3.85 ± 0.02 | 1.67 ± 0.02 |
| C/C=C/O.CCCC=O | 4.44 ± 0.02 | 0.44 ± 0.02 |

Reactions of CC1[BH-]2C=[N+]21.ClC1=CCC=C1

| product | barrier (eV) | reaction energy (eV) |
|---|---|---|
| CC1=[N+]2[BH-]1C2C1CC=C(Cl)C1 | 0.52 ± 0.04 | -1.17 ± 0.03 |
| C[C@H]1B[C@@H]([C@@H]2C=CC=C2Cl)N1 | 0.95 ± 0.03 | -0.76 ± 0.03 |
| CC1[BH-]2C(C3C=C(Cl)CC3)=[N+]21 | 1.81 ± 0.03 | -1.11 ± 0.03 |
| CC1(C2C=C(Cl)CC2)[BH-]2C=[N+]21 | 1.97 ± 0.09 | -0.92 ± 0.03 |